Easiest reactions found, calculated (electronic energies, gas phase; reactants and products apart)

Nc1ccccc1.O=COC(F)(F)F
1. N=C1C=CC=C[C@H]1[C@@H](O)OC(F)(F)F; Ea = 31 ± 1 kcal/mol, ΔE 15 ± 1 kcal/mol
2. N[C@@]12C=C[C@@H](C=C1)[C@H](OC(F)(F)F)O2; Ea = 35 ± 1 kcal/mol, ΔE 25 ± 1 kcal/mol
3. NC1=C[C@H]2C=C[C@@H]1[C@@H](OC(F)(F)F)O2; Ea = 42 ± 1 kcal/mol, ΔE 26 ± 1 kcal/mol
4. NC1(C(=O)OC(F)(F)F)C=CCC=C1; Ea = 54 ± 1 kcal/mol, ΔE 10 ± 1 kcal/mol

CC#CC1(Cl)CCCN1
1. CC#CC1=NCCC1.Cl; Ea = 15 ± 1 kcal/mol, ΔE 9 ± 1 kcal/mol
2. C=C=C=C1CCCN1.Cl; Ea = 31 ± 1 kcal/mol, ΔE 24 ± 1 kcal/mol
3. C=C=[C-]C1(Cl)CCC[NH2+]1; Ea = 60 ± 1 kcal/mol, ΔE 54 ± 1 kcal/mol
4. C#CC.ClC1=NCCC1; Ea = 78 ± 1 kcal/mol, ΔE 18 ± 1 kcal/mol

C=CO.NC(=O)c1ccco1
1. NC(=O)C1=CCC(CC=O)O1; Ea = 36 ± 1 kcal/mol, ΔE -14 ± 1 kcal/mol
2. NC(=O)[C@H]1OC=C[C@@H]1CC=O; Ea = 37 ± 1 kcal/mol, ΔE -13 ± 1 kcal/mol
3. NC(=O)C1=CC(CC=O)CO1; Ea = 37 ± 1 kcal/mol, ΔE -12 ± 1 kcal/mol
4. CC(O)NC(=O)c1ccco1; Ea = 56 ± 1 kcal/mol, ΔE -22 ± 1 kcal/mol
5. N/C(O)=C1\OC=CC1/C=C/O; Ea = 58 ± 1 kcal/mol, ΔE 20 ± 1 kcal/mol

ClC1=C(Br)OC1.O=c1[nH]sc(=O)o1
1. O=c1oc(O[C@]2(Br)OC[C@H]2Cl)ns1; Ea = 22 ± 1 kcal/mol, ΔE -21 ± 1 kcal/mol
2. O=c1oc(O[C@]2(Cl)CO[C@H]2Br)ns1; Ea = 35 ± 1 kcal/mol, ΔE -17 ± 1 kcal/mol
3. O=C1NSC(=O)[C@]2(Cl)CO[C@]2(Br)O1; Ea = 36 ± 1 kcal/mol, ΔE -23 ± 1 kcal/mol

N#CC=O.O=COO
1. N#CC(O)OOC=O; Ea = 36 ± 1 kcal/mol, ΔE -14 ± 1 kcal/mol
2. N=C(C=O)OOC=O; Ea = 50 ± 1 kcal/mol, ΔE -12 ± 1 kcal/mol
3. O=C/N=C(/C=O)OO; Ea = 53 ± 1 kcal/mol, ΔE -2 ± 1 kcal/mol

C=Cc1ccco1.S
1. C/C=C1/OC=CC1S; Ea = 35 ± 1 kcal/mol, ΔE -2 ± 1 kcal/mol
2. C=CC1(S)C=CCO1; Ea = 38 ± 1 kcal/mol, ΔE 4 ± 1 kcal/mol
3. C/C=C1/C=CC(S)O1; Ea = 39 ± 2 kcal/mol, ΔE -7 ± 1 kcal/mol
4. SC/C=C1\CC=CO1; Ea = 39 ± 1 kcal/mol, ΔE -1 ± 1 kcal/mol
5. CC(S)c1ccco1; Ea = 40 ± 2 kcal/mol, ΔE -18 ± 1 kcal/mol
6. C=C[C@H]1C=C[C@H](S)O1; Ea = 42 ± 1 kcal/mol, ΔE 4 ± 1 kcal/mol
7. SC/C=C1/CC=CO1; Ea = 53 ± 1 kcal/mol, ΔE -2 ± 1 kcal/mol
8. SCCc1ccco1; Ea = 55 ± 1 kcal/mol, ΔE -19 ± 1 kcal/mol

CC(C)(F)[C@]1(C)C(=S)[C@@H]1O
1. C/C(=C(/S)C=O)C(C)(C)F; Ea = 8 ± 1 kcal/mol, ΔE -26 ± 1 kcal/mol
2. C/C(=C1\SC1O)C(C)(C)F; Ea = 17 ± 1 kcal/mol, ΔE -15 ± 1 kcal/mol
3. C/C(=C(/O)C=S)C(C)(C)F; Ea = 52 ± 1 kcal/mol, ΔE -28 ± 1 kcal/mol
4. C=C(C)F.CC1=C(S)C1O; Ea = 59 ± 1 kcal/mol, ΔE 33 ± 1 kcal/mol
5. C=C(C)[C@]1(C)C(=S)[C@@H]1O.F; Ea = 66 ± 1 kcal/mol, ΔE 17 ± 1 kcal/mol

C=CO.O=CCl
1. O=CCC(O)Cl; Ea = 16 ± 1 kcal/mol, ΔE -21 ± 1 kcal/mol
2. C=COC=O.Cl; Ea = 25 ± 1 kcal/mol, ΔE -6 ± 1 kcal/mol
3. C=CO.Cl.[C-]#[O+]; Ea = 34 ± 1 kcal/mol, ΔE -1 ± 1 kcal/mol
4. O[C@H]1C[C@@H](Cl)O1; Ea = 36 ± 1 kcal/mol, ΔE -9 ± 1 kcal/mol
5. C=COC(O)Cl; Ea = 39 ± 1 kcal/mol, ΔE -7 ± 1 kcal/mol
6. C=C(O)C=O.Cl; Ea = 53 ± 1 kcal/mol, ΔE -9 ± 1 kcal/mol

C#C[C@H](CC=S)[C@H](C)N
1. CC(N)C1=C=CSCC1; Ea = 47 ± 1 kcal/mol, ΔE -1 ± 1 kcal/mol
2. C=C=CCC=S.CC=N; Ea = 50 ± 1 kcal/mol, ΔE 19 ± 1 kcal/mol
3. C=C=CCC=S.C=CN; Ea = 57 ± 1 kcal/mol, ΔE 22 ± 1 kcal/mol

CBC.Sc1ccco1
1. CB(C)C1CC=C(S)O1; Ea = 12 ± 1 kcal/mol, ΔE -16 ± 1 kcal/mol
2. CB(C)C1(S)CC=CO1; Ea = 14 ± 1 kcal/mol, ΔE -18 ± 1 kcal/mol
3. CB(C)[C@H]1C=CO[C@@H]1S; Ea = 16 ± 1 kcal/mol, ΔE -17 ± 1 kcal/mol
4. C[B-](C)(S)C1=[O+]CC=C1; Ea = 28 ± 1 kcal/mol, ΔE -20 ± 1 kcal/mol
5. CB[C@H]1OC(S)=C[C@H]1C; Ea = 33 ± 1 kcal/mol, ΔE -5 ± 1 kcal/mol
6. CB[C@H]1C=C(S)O[C@H]1C; Ea = 34 ± 1 kcal/mol, ΔE -9 ± 1 kcal/mol

C=C1COC1N
1. C=C(C=N)CO; Ea = 40 ± 1 kcal/mol, ΔE -14 ± 1 kcal/mol
2. C=C=CN.C=O; Ea = 51 ± 2 kcal/mol, ΔE 27 ± 1 kcal/mol
3. C=C(C=O)CN; Ea = 54 ± 1 kcal/mol, ΔE -18 ± 1 kcal/mol
4. C=C=C.NC=O; Ea = 61 ± 1 kcal/mol, ΔE 2 ± 1 kcal/mol

CC(C)C=O.c1ccoc1
1. CC(C)[C@H]1O[C@H]2C=C[C@@H]1O2; Ea = 28 ± 1 kcal/mol, ΔE 3 ± 1 kcal/mol
2. CC(C)(C=O)C1C=CCO1; Ea = 55 ± 1 kcal/mol, ΔE -5 ± 1 kcal/mol
3. CC(C)C(=O)C1CC=CO1; Ea = 63 ± 1 kcal/mol, ΔE -11 ± 1 kcal/mol
4. CC(C)C(O)c1ccco1; Ea = 65 ± 1 kcal/mol, ΔE -16 ± 1 kcal/mol
5. C[C@H](C=O)C[C@@H]1C=CCO1; Ea = 68 ± 1 kcal/mol, ΔE -4 ± 1 kcal/mol
6. C[C@H](C=O)C[C@H]1C=CCO1; Ea = 69 ± 1 kcal/mol, ΔE -3 ± 1 kcal/mol
7. CC(C)[C@H](O)[C@@H]1C=C=CO1; Ea = 81 ± 1 kcal/mol, ΔE 54 ± 1 kcal/mol
8. CC(C)[C@H](O)[C@H]1C=C=CO1; Ea = 82 ± 1 kcal/mol, ΔE 55 ± 1 kcal/mol